Lowest calculated barriers found (electronic energies, gas phase; reactants and products apart; closed-shell steps only; machine-learned potential)

reaction, reaction energy, barrier (kcal/mol)
O=C(O)Cc1ccc(-c2ccncc2)s1>>[O-]/C(O)=C\C1C=CC(c2ccncc2)=[S+]1,+56 ± 3,68 ± 2
C/C=C1\C(=C=O)CCNC1C>>CC1NCCC2=C1CCC2=O,-30 ± 1,69 ± 1
C/C(C#N)=C/O>>CC(=C=N)C=O,+16 ± 1,44 ± 1
C/C(C#N)=C/O>>[C-]#[N+]/C(C)=C\O,+23 ± 1,57 ± 1
ClC#CC1=CS1.c1cso[nH][nH]1>>S=C(C#CCl)[C@H]1[C@@H]2NNOS[C@@H]21,-54 ± 1,15 ± 1
N=N[C@]12C[C@H]1NO2>>C=C=CNO.N#N,-63 ± 1,45 ± 1
Fc1ccc(Cl)s1>>FC(=S)C=C=CCl,+34 ± 1,96 ± 1
Fc1ccc(Cl)s1>>FC1=CC1C(=S)Cl,+60 ± 1,99 ± 1
Fc1ccc(Cl)s1>>FC=C=CC(=S)Cl,+41 ± 1,104 ± 1
Fc1ccc(Cl)s1>>FC1=C(SCl)C=C1,+75 ± 1,110 ± 1
Fc1ccc(Cl)s1>>FC1=C/C(=C/Cl)S1,+31 ± 1,135 ± 1
COCCC(=N)[O-]>>CO[CH-]CC(N)=O,+35 ± 1,37 ± 1
COCCC(=N)[O-]>>COC/C=C(/[NH-])O,+22 ± 1,52 ± 1
COCCC(=N)[O-]>>COC/C=C(/N)[O-],+8 ± 1,54 ± 1
CC1=C=NOC(S)C1>>C=C(C)C#N.O=CS,-68 ± 1,1 ± 1
CP1COCCC1F>>CP1C=CCOC1.F,+11 ± 1,61 ± 1
CP1COCCC1F>>CP1(F)=CCCOC1,-3 ± 1,62 ± 1
CP1COCCC1F>>C=CC(F)P(C)CO,+14 ± 1,75 ± 1
CP1COCCC1F>>CPCOC/C=C/F,+26 ± 1,76 ± 1
CP1COCCC1F>>C[C@H]1OCP(C)[C@@H]1F,-2 ± 1,101 ± 1
O=C=C1C/C(=N/O)NCS1>>C=N/C(CC(S)=C=O)=N\O,+21 ± 1,55 ± 2
O=C=C1C/C(=N/O)NCS1>>C=N/C(CC(=S)C=O)=N\O,+18 ± 1,62 ± 1
C=Cc1ccc(CC(=O)O)s1>>C=CC1=CCC(=C)S1.O=C=O,+12 ± 1,48 ± 1
C=Cc1ccc(CC(=O)O)s1>>C=Cc1ccc(C)s1.O=C=O,-8 ± 1,75 ± 1
C=Cc1ccc(CC(=O)O)s1>>C=C=C1CC=C(CC(=O)O)S1,+33 ± 1,98 ± 1
FC1=CCC1S.N/C=C(/Cl)Br>>N=C[C@](Cl)(Br)[C@]1(F)CC[C@H]1S,-29 ± 1,38 ± 1
FC1=CCC1S.N/C=C(/Cl)Br>>N[C@H]([C@H](Cl)Br)[C@@H]1CC(S)=C1F,-24 ± 1,39 ± 1
FC1=CCC1S.N/C=C(/Cl)Br>>N=C[C@](Cl)(Br)[C@@]1(F)CC[C@@H]1S,-30 ± 1,39 ± 1
FC1=CCC1S.N/C=C(/Cl)Br>>N=C[C@](Cl)(Br)[C@@H]1C[C@H](S)[C@H]1F,-33 ± 1,42 ± 1